Isomers by computed energy, kJ/mol (electronic energies, gas phase; best shapes found)

isomer,energy
C[C@@]12C[C@@H](ON1)C(N)=N2,0
C=C1CC(ON)C(N)=N1,18 ± 3
C=C1CC(ON)C(=N)N1,28 ± 3
CC1=NC(N)=C(ON)C1,48 ± 3
C=C(CCON)N=C=N,115 ± 3

isomer,energy
C#CSC1C=CC(=C)O1,0
C#CSC(=O)CC=C=C,53 ± 3
C#CCOC(=C)SC#C,181 ± 3

isomer,energy
CC(C)C(C)(C)C(=O)C(N)F,0
CC(C)C(C)(C)/C(O)=C(/N)F,54 ± 3
CC(C)C(C)(C)[C@@]1(O)N[C@H]1F,114 ± 3
CC(C)C(C)(C)C(=O)[NH2+][CH-]F,290 ± 3

isomer,energy
COC/[O+]=C(/C)O,0
C=[O+]COC(C)O,115 ± 1
C=C([OH2+])OCOC,209 ± 1

isomer,energy
NC(N)/C(O)=N\Cl,0
NC(N)/C(Cl)=N\O,67 ± 2
NC(N)C(Cl)N=O,128 ± 2

isomer,energy
C=C(CN)SN,0
CC1(SN)CN1,34 ± 2
[CH2-]/[NH+]=C(/C)SN,120 ± 2